Isomers by computed energy, kcal/mol (electronic energies, gas phase; best shapes found; machine-learned potential)

| isomer | energy |
|---|---|
| O=C(O)C(Br)[SiH2]S | 0.0 |
| O/C(Br)=C\O[SiH2]S | 8.4 ± 0.5 |
| O=C(Br)OC[SiH2]S | 13.5 ± 0.5 |
| O=C(Br)C(O)[SiH2]S | 14.9 ± 0.5 |
| O[C@]1(Br)O[C@@H]1[SiH2]S | 42.4 ± 0.5 |

| isomer | energy |
|---|---|
| CCCOC(C)=C=O | 0.0 |
| COC1[C]OCCC1 | 40.0 ± 0.4 |
| CCCOC#COC | 43.2 ± 0.4 |

| isomer | energy |
|---|---|
| COC/N=C(/C)C(C)O | 0.0 |
| C=C(NCOC)C(C)O | 1.9 ± 0.6 |
| COCN[C@]1(C)O[C@H]1C | 11.1 ± 0.6 |

| isomer | energy |
|---|---|
| OC[C@@H]1O[C@@H](Cl)N[C@]1(O)Cl | 0.0 |
| N[C@H](Cl)O[C@@H](CO)C(=O)Cl | 0.9 ± 0.7 |
| N[C@H](Cl)O[C@H]1CO[C@]1(O)Cl | 17.4 ± 0.7 |